Calculated relative energies of isomers, kJ/mol (gas phase, electronic energies; best shapes found; from a machine-learned potential)

isomer,energy
CCN(CC)CC=N,0
C/C=N/N(CC)CC,45 ± 2
C=CNN(CC)CC,79 ± 2
C=[C-]N[NH+](CC)CC,349 ± 2

---

isomer,energy
CNC(C=O)SC,0
CSCNCC=O,7 ± 2
CS[C@H]1NC[C@@H]1O,48 ± 2

---

isomer,energy
CC(C)=C/C=C/[SiH3],0
C=C(C)/C=C/C[SiH3],6 ± 2
CC1=CC(C[SiH3])C1,53 ± 2
CC(C)=CC1C[SiH2]1,58 ± 2
C=C(C)CC1C[SiH2]1,68 ± 2

---

isomer,energy
C=C(NCCCC)C(C)=O,0
CCCC/N=C(/C)C(C)=O,18 ± 3
CCC/C=N\[C@]1(C)O[C@H]1C,94 ± 3

---

isomer,energy
CC(C)(F)C(N)=C=C=O,0
CC(C)(F)C#CC(N)=O,2 ± 3
CC(C)(F)C#CC(=N)O,49 ± 3
CC(C)(F)C1=CC(=N)O1,63 ± 3
CC(C)(F)/C=C1\OC1=N,131 ± 3
CC1(F)CC1=C=C(N)O,188 ± 3

---

isomer,energy
CC/C(N)=C(\C)C(=O)F,0
CC(C(=O)F)C1(N)CC1,95 ± 3
C/C(=C(\O)F)C1(N)CC1,186 ± 3
C/C(=C(\O)F)C1([NH3+])[CH-]C1,482 ± 3

---

isomer,energy
C/C(CC(C)(C)C)=N\S,0
CC(/C=N\S)C(C)(C)C,23 ± 3
CC/C(=N/S)C(C)(C)C,26 ± 3
C=C(CNS)C(C)(C)C,61 ± 3
CC(C)(C)C1(C)CN1S,99 ± 3

---

isomer,energy
C/C=C/S(C)=O,0
C=CCS(C)=O,7 ± 2
C=CCOSC,29 ± 2
C=C[CH-][S+](C)O,103 ± 2
C=CC[S+]([CH2-])O,125 ± 2
CC1[CH-][S+](C)O1,229 ± 2

---

isomer,energy
CCC(=O)OC,0
CCC(=O)CO,39 ± 1
CCC(O)C=O,58 ± 1
C/C=C(\O)CO,87 ± 1
CCC1(O)CO1,125 ± 1

---

isomer,energy
C[C@H]1N[C@H](F)C=C1Br,0
CC1(Br)C=C(F)CN1,3 ± 2
CC1NCC(F)=C1Br,43 ± 2
C=C/C(Br)=C(/F)CN,79 ± 2
C/C=N/C/C(F)=C/Br,81 ± 2
C=NC(C)/C(Br)=C/F,100 ± 2